Computed reactions, easiest found (electronic energies, gas phase; products apart, ions in contact; closed-shell steps only; machine-learned potential)

Start: CN1SC1/N=N\C#N
→ CN1[C]S1.N#N.[C-]#[NH+]: barrier 150 ± 2 kJ/mol, ΔE = -7 ± 2 kJ/mol
→ C=NC(S)/N=N\C#N: barrier 211 ± 9 kJ/mol, ΔE = -54 ± 2 kJ/mol
→ C/N=C\[S-].N#C[N+]#N: barrier 224 ± 9 kJ/mol, ΔE = 100 ± 9 kJ/mol
→ CN(S)C#[N+][N-]C#N: barrier 232 ± 2 kJ/mol, ΔE = 26 ± 2 kJ/mol
→ C=NS/C=N/NC#N: barrier 241 ± 2 kJ/mol, ΔE = -101 ± 2 kJ/mol
Start: CCN1B(CN)CC1(C)C=O
→ C/C=N\B(CN)C/C(C)=C/O: barrier 234 ± 3 kJ/mol, ΔE = 31 ± 3 kJ/mol
→ C=C(C)C=O.CCN=BCN: barrier 266 ± 9 kJ/mol, ΔE = 104 ± 3 kJ/mol
Start: C=C/N=N/S
→ C=CNN=S: barrier 131 ± 2 kJ/mol, ΔE = -3 ± 2 kJ/mol
→ SN1CC=N1: barrier 159 ± 2 kJ/mol, ΔE = 59 ± 2 kJ/mol
→ C=C/N=[NH+]/[S-]: barrier 228 ± 2 kJ/mol, ΔE = 35 ± 2 kJ/mol
→ C=C=NNS: barrier 298 ± 1 kJ/mol, ΔE = 64 ± 2 kJ/mol
Start: C/C=C/C/C=N\C
→ C=N[C@H]1C[C@H]1CC: barrier 177 ± 2 kJ/mol, ΔE = 21 ± 2 kJ/mol
→ C=C[C@H]1C[C@H]1NC: barrier 233 ± 2 kJ/mol, ΔE = 46 ± 2 kJ/mol
→ C/N=C\[C@H]1C[C@H]1C: barrier 292 ± 2 kJ/mol, ΔE = 22 ± 2 kJ/mol
→ C#CC.C=CNC: barrier 315 ± 2 kJ/mol, ΔE = 147 ± 2 kJ/mol
→ C/C=C/C[C]NC: barrier 335 ± 2 kJ/mol, ΔE = 128 ± 2 kJ/mol